Loss of ammonia, calculated (gas phase, no zero-point energy; products apart; closed-shell steps only; ±0.03 eV)

(reaction energy; eV)
N[C@H]1CC[C@](O)(F)C1 | N.OC1(F)CC=CC1 | 0.71
NC1=C[C@](N)(O)[C@@H]1O | N.NC1=CC(=O)C1O | 0.14
CC1(N)CCN=C(N)SN1 | CC1=CCN=C(N)SN1.N | 0.79
NC1=C(Cl)C1N | N.N=C1C=C1Cl | 0.69
CC1(C)CCCC1/C=N/N | CC1(C)CCCC1C#N.N | -0.96
CC/C(=C/CON)CN | C=C(/C=C/ON)CC.N | 0.33
N[C@]1(O)O[C@H](C(Br)Br)/C1=C/[SiH3] | N.O=C1OC(C(Br)Br)/C1=C/[SiH3] | -0.02
NC/C(Cl)=C(\O)Br | C=C(Cl)C(=O)Br.N | 0.06
C=C/C(=C(/F)Br)C(C)N | C=CC(C=C)=C(F)Br.N | 0.64
C[C@]1(N)NCC[C@]1(N)CF | CC1=NCCC1(N)CF.N | 0.35
C=C(SN)N(C)N | C=NC(=C)SN.N | -0.34
C[C@@H](N)[C@H](C)P | C/C=C(/C)P.N | 0.58